Partners for CN(C)C[Si](C)(C)Cl: lowest calculated barriers found (electronic energies, gas phase; reactants and products apart; closed-shell steps only; machine-learned potential)

- formonitrile oxide → C[N+](C)(/C=N\[O-])C[Si](C)(C)Cl (barrier 13.0 ± 0.8 kcal/mol, reaction energy 2.0 ± 0.8 kcal/mol)
- nitrone → CCN(C)O[Si](C)(Cl)CN(C)C (barrier 41.9 ± 0.8 kcal/mol, reaction energy -42.9 ± 0.8 kcal/mol)
- 1,3-butadiene → C/C=C\CCN(C)C[Si](C)(C)Cl (barrier 45.0 ± 2.2 kcal/mol, reaction energy -22.3 ± 0.8 kcal/mol)
- hydrogen cyanide → CN(C)C[Si](C)(C)/N=C\Cl (barrier 45.7 ± 0.7 kcal/mol, reaction energy 7.8 ± 0.7 kcal/mol)
- phosphaethene → CN(C)PCC[Si](C)(C)Cl (barrier 52.6 ± 2.1 kcal/mol, reaction energy -39.0 ± 0.7 kcal/mol)
- methylamine → C.CN[Si](C)(Cl)CN(C)C (barrier 54.5 ± 0.7 kcal/mol, reaction energy -17.4 ± 0.7 kcal/mol)
- methanethiol → CN(C)C.CS[Si](C)(C)Cl (barrier 58.5 ± 0.7 kcal/mol, reaction energy -18.5 ± 0.7 kcal/mol)
- silane → C.CN(C)C[Si](C)([SiH3])Cl (barrier 74.5 ± 0.6 kcal/mol, reaction energy -0.1 ± 0.6 kcal/mol)
- methanol → C.CN(C)C[Si](C)(Cl)CO (barrier 85.0 ± 0.7 kcal/mol, reaction energy 2.4 ± 0.7 kcal/mol)
- boron trifluoride → CN(C)C[Si](C)(Cl)CF.FBF (barrier 100.0 ± 0.9 kcal/mol, reaction energy 60.9 ± 0.9 kcal/mol)